Calculated reactions (gas phase, no zero-point energy; relative to separate molecules; closed-shell steps only)

Reactions of C#CP(N)CN
  C=C=PN.C=N   activation energy 43.2 ± 0.4 kcal/mol
  NCC=C=PN   activation energy 57.9 ± 0.4 kcal/mol
  C=C1NCP1N   activation energy 66.8 ± 0.4 kcal/mol
Reactions of C=C(F)C(=C=O)C=N
  C=C(F)C1=CNC1=O   activation energy 18.6 ± 0.6 kcal/mol
  N=CC1=C(F)CC1=O   activation energy 27.9 ± 0.6 kcal/mol
  C#N.C=C(F)C#CO   activation energy 55.3 ± 0.6 kcal/mol
Reactions of C/N=C(/[C@H](C)OC)[C@@H](C)O
  CN/C(=C(\C)OC)C(C)O   activation energy 65.0 ± 0.7 kcal/mol
Reactions of C=C1CSP1C.SC1=CSCN1
  CP1SC[C@@H]1C[C@H]1SCNC1=S   activation energy 18.2 ± 0.9 kcal/mol
  CP1SC[C@@]1(C)[C@H]1SCNC1=S   activation energy 18.8 ± 0.9 kcal/mol
  CP1SC[C@@]1(C)[C@@H]1SCN=C1S   activation energy 25.4 ± 0.8 kcal/mol
  CP1SC[C@@H]1C[C@@H]1SCN=C1S   activation energy 27.4 ± 0.8 kcal/mol
Reactions of Cc1cooc1=N
  CC1(C=O)NC1=O   activation energy 18.7 ± 2.1 kcal/mol
  C/C(C#N)=C/OO   activation energy 64.4 ± 0.5 kcal/mol
Reactions of COC(O)CC1=CS1
  COC(O)CC=C=S   activation energy 33.0 ± 2.1 kcal/mol
  C=C1CS1.COC=O   activation energy 35.7 ± 0.6 kcal/mol
  COC(O)C=C=CS   activation energy 43.7 ± 0.7 kcal/mol
  CO.O=CCC1=CS1   activation energy 47.8 ± 0.6 kcal/mol
Reactions of C[C@@]1(O)[C@@H](O)OC1(O)O
  CC(O)(C(=O)O)C(O)O   activation energy 31.9 ± 0.4 kcal/mol
  C[C@]1(O)C(=O)O[C@@H]1O.O   activation energy 40.7 ± 0.4 kcal/mol
  CC(O)(C=O)C(O)(O)O   activation energy 43.9 ± 0.4 kcal/mol
  C/C(O)=C\O.O=C(O)O   activation energy 46.5 ± 0.4 kcal/mol
Reactions of CCOC(N)=S.FCOC1=CN1
  CCO[C@@H](N)S[C@H]1N=C1OCF   activation energy 22.7 ± 0.9 kcal/mol
  CCO[C@@H](N)S[C@@]1(OCF)C=N1   activation energy 23.6 ± 1.0 kcal/mol